Lowest calculated barriers found (electronic energies, gas phase; reactants and products apart)

**CN1NC2(F)SCCP12**

| product | barrier (kcal/mol) | reaction energy (kcal/mol) | kind |
|---|---|---|---|
| C/N=P\CCSC(=N)F | 41.6 ± 2.1 | -17.9 ± 0.6 |  |
| CN1N=C2SCCP21.F | 48.6 ± 0.7 | +12.1 ± 0.7 | loss of hydrogen fluoride |
| CN1N=C(F)P1CCS | 61.2 ± 0.6 | +7.4 ± 0.6 |  |
| C/N=P/CCSC(=N)F | 61.4 ± 2.1 | -17.8 ± 0.7 |  |
| C/N=N/C1(F)PCCS1 | 66.3 ± 0.7 | -1.4 ± 0.6 |  |
| C=NN.FC1=PCCS1 | 84.4 ± 0.6 | +15.8 ± 0.6 |  |

**CC1=C(F)OC(C)NC1**

| product | barrier (kcal/mol) | reaction energy (kcal/mol) | kind |
|---|---|---|---|
| C=C(C)C(=O)F.CC=N | 25.2 ± 0.6 | +7.4 ± 0.6 | retro-[4+2] cycloaddition |
| C/C=N/C/C(C)=C(\O)F | 32.3 ± 0.6 | +8.3 ± 0.6 |  |
| C/C=N/CC(C)C(=O)F | 38.5 ± 0.7 | -11.8 ± 0.6 |  |
| C/C=N\CC(C)C(=O)F | 40.4 ± 0.7 | -8.7 ± 0.6 |  |
| C=CO/C(F)=C(/C)CN | 78.0 ± 0.6 | +25.8 ± 0.6 |  |

**C=C1CC(=N)C1.OC/N=C(\F)Br**

| product | barrier (kcal/mol) | reaction energy (kcal/mol) | kind |
|---|---|---|---|
| C=C1CC(N)(OC/N=C(\F)Br)C1 | 36.0 ± 0.8 | -16.3 ± 0.8 | addition |

**O=C(F)C1(Br)CCNN2C=C21**

| product | barrier (kcal/mol) | reaction energy (kcal/mol) | kind |
|---|---|---|---|
| N=CCC(Br)(C(=O)F)C1=NC1 | 37.0 ± 0.8 | -39.3 ± 0.8 |  |
| O=C(F)[C@@]1(Br)CCN[C@@]12C=N2 | 37.6 ± 0.8 | -50.1 ± 0.8 | [1,3] shift of a group |
| N=CC[C@@](Br)(C(=O)F)[C@@H]1C=N1 | 41.3 ± 0.8 | -38.4 ± 0.8 |  |
| O=C(F)NCC/C(Br)=C1C=N\1 | 43.5 ± 0.8 | -41.0 ± 0.8 |  |
| NCCC(Br)(C(=O)F)C1=C=N1 | 52.5 ± 0.8 | -5.2 ± 0.8 |  |
| C=N.O=C(F)[C@@]1(Br)C[C@]12C=N2 | 59.6 ± 0.9 | +4.7 ± 0.8 |  |